Loss of ethane, calculated barrier and reaction energy (gas phase, electronic energies; products apart; closed-shell steps only)

(barrier, reaction energy; kcal/mol)
CCC(N)(S)CCN | CC.NCCC(N)=S | 73.6 ± 0.6 | 0.4 ± 0.6
CCC(S)C#CN | CC.NC#CC=S | 79.9 ± 0.5 | 16.7 ± 0.5
C=C(Cl)C(O)(O)CC | C=C(Cl)C(=O)O.CC | 80.8 ± 0.6 | 1.0 ± 0.6
CCC(O)(P)CF | CC.O=C(P)CF | 88.5 ± 0.5 | 12.8 ± 0.5
CCC(C)(C)NNC | CC.CNN=C(C)C | 96.8 ± 0.6 | 8.0 ± 0.6
CCC(C)(C)NNC | C=C(C)NNC.CC | 103.0 ± 2.1 | 19.2 ± 0.6